Computed reactions, easiest found (electronic energies, gas phase; products apart; from a machine-learned potential)

**C[C@H](O)N1CCO[C@H]1N**
→ CC=O.NC1NCCO1: barrier 185 ± 3 kJ/mol, reaction energy 67 ± 3 kJ/mol  (loss of acetaldehyde)
→ CC(O)N(C=N)CCO: barrier 217 ± 3 kJ/mol, reaction energy 15 ± 3 kJ/mol
→ CC(O)NCCOC=N: barrier 242 ± 3 kJ/mol, reaction energy 32 ± 3 kJ/mol
→ C=CN([C@H](C)O)[C@H](N)O: barrier 371 ± 3 kJ/mol, reaction energy 28 ± 3 kJ/mol
→ CCN(C(N)=O)C(C)O: barrier 439 ± 9 kJ/mol, reaction energy -114 ± 3 kJ/mol